Calculated relative energies of isomers, kcal/mol (gas phase, no zero-point energy; best shapes found; machine-learned potential)

C=C(O)C(=O)OC  0.0
C=C(OC)C(=O)O  4.9 ± 0.3
COC1(C)OC1=O  23.6 ± 0.3

O=C1CCOC1O  0.0
O=CC(=O)CCO  5.9 ± 0.3
O=C/C(O)=C/CO  8.3 ± 0.3
O=CC1(O)CCO1  17.7 ± 0.3
OC/C=C1/OC1O  41.6 ± 0.3

C=C=CB(CN)OCC=O  0.0
C#CC1OCCOB1CN  7.6 ± 0.7
NCB1C=C=COCCO1  12.6 ± 0.7
C#CC(O)B(CN)OC=C  16.4 ± 0.7

CCCSC(C)C  0.0
CC(C)CCCS  0.2 ± 0.5
CCCC(C)CS  0.5 ± 0.5
CSCCC(C)C  1.2 ± 0.5

CC/C(C)=C(\Cl)C=N  0.0
CC/C(C)=C(/Cl)C=N  0.2 ± 0.6
C=C(CC)/C(Cl)=C\N  4.0 ± 0.6
CC[C@@H]1C[C@@]1(Cl)C=N  9.8 ± 0.6
CCC1=C(Cl)C(N)C1  10.7 ± 0.6

C[C@@H](Br)CC(=O)[C@@H](C)F  0.0
C[C@H](Br)CC(=O)[C@@H](C)F  0.1 ± 0.6
C[C@@H](F)[C@]1(O)C[C@@H](Br)C1  14.0 ± 0.6

CC#CCC(=C=O)CCl  0.0
C=C=C1CC1(C=O)CCl  14.7 ± 0.6
CC#CC[C@@H]1C(=O)[C@@H]1Cl  23.2 ± 0.6
C=C=C(C)OC#CCCl  42.4 ± 0.6

CC1(C)OCCC1(Cl)C(=O)O  0.0
CC1(C)OCCC(O)(Cl)C1=O  9.6 ± 0.8
CCOC(C)(C)C(=O)C(=O)Cl  22.2 ± 0.8
C=CC(O)(Cl)C(=O)C(C)(C)O  25.5 ± 0.8
CC(C)([C]O)OCCC(=O)Cl  68.1 ± 0.8

CCN1[C]CCC1=O  0.0
CC(=O)N1[C]CCC1  1.8 ± 0.6
C#CN(CC)C(C)=O  1.8 ± 0.6
C#CN(CC)C(=C)O  27.2 ± 0.6

CC(=C=O)C#N  0.0
C=C(C#N)C=O  1.5 ± 0.4
CN=C=C=C=O  21.8 ± 0.4
N#CC1CC1=O  22.5 ± 0.4
N#CC1=C(O)C1  39.9 ± 0.4
N=C1CC1=C=O  42.5 ± 0.4